[R]NC(C)=O with acetic acid (addition): computed barriers against R (electronic energies, gas phase; relative to separate molecules; lowest routes found; ±0.7 kcal/mol)

R = dimethylamino: CC(=O)NN(C)C.CC(=O)O → CC(=O)OC(C)(O)NN(C)C

barrier, reaction energy (kcal/mol)
H: 9.9, 2.3
dimethylamino: 10.8, 3.6
trifluoromethyl: 12.0, -0.3
hydroxy: 12.9, 1.8
aminomethyl: 13.5, 6.9